Loss of acetaldehyde, calculated (gas phase, electronic energies; products apart; closed-shell steps only)

barrier, reaction energy in kJ/mol
CC(O)N=C=N>>CC=O.N#CN  131 ± 2  35 ± 2
C=C=C(COCC)POC>>C=CC(=C)POC.CC=O  180 ± 3  -32 ± 3
CC(Cl)OC(=O)Cl>>CC=O.O=C(Cl)Cl  211 ± 2  90 ± 2
CC(O)N=C=N>>CC=O.N=C=N  223 ± 2  49 ± 2
CCO[C@@]1(C=C=O)N[C@H]1C>>CC1N/C1=C\C=O.CC=O  244 ± 3  57 ± 3
C/N=C(/C(=O)CO)C(C)O>>CC=O.CN=C=C(O)CO  246 ± 3  177 ± 3
CC(=O)C(C=O)CNS>>CC=O.O=C=CCNS  301 ± 3  119 ± 3
CC(Cl)OCCS>>CC=O.SCCCl  311 ± 2  41 ± 2
C/N=C(/C(=O)CO)C(C)O>>C/N=C/C(=O)CO.CC=O  361 ± 9  62 ± 3
C/C(Br)=C(\CCF)C(C)O>>C/C(Br)=C\CCF.CC=O  367 ± 3  63 ± 3
CCOCC(N)N>>CC(N)N.CC=O  379 ± 9  18 ± 2
C=C=N[C@@H](CC)[C@H](C)O>>C=C=NCCC.CC=O  396 ± 3  71 ± 3